Computed reactions, easiest found (gas phase, no zero-point energy; reactants and products apart; from a machine-learned potential, ±0.8 kcal/mol)

reaction, barrier, reaction energy (kcal/mol)
C=C(N)N(C)O.NC(=O)CS>>CN(O)C(=N)CC(N)(O)CS  18.3  -10.9
C=C(N)N(C)O.NC(=O)CS>>C=C(NC(=O)CS)N(C)O.N  45.9  0.5